Ring closure (ring of 4), calculated (electronic energies, gas phase; closed-shell steps only; from a machine-learned potential, ±0.03 eV)

barrier in eV
S=C1C=COCC1 → C1=C2CCOC1S2: 3.64
CC(C)=C(F)/C(F)=C\F → CC1(C)C(F)=C(F)C1F: 2.00
C=C(S)C(C)=C=CC → C/C=C1/CC(S)=C1C: 1.46
C=C(C=C=C=O)CCl → O=C=C1C=C(CCl)C1: 1.72
CCO/C=C/C(O)=C(\O)F → CCO[C@@H]1C=C(O)[C@@]1(O)F: 1.61
C=C(C)C(=C)OC(N)=O → CC1=C(OC(N)=O)CC1: 1.96